Calculated reaction path (gas phase, no zero-point energy; ±3 kJ/mol)

COC(=C=O)C(C)=O → CO/C(C=O)=C1/CO1

Start (Å)
C -2.1 -0.6 0.8
O -1.6 0.6 0.2
C -0.2 0.6 0.1
C 0.5 1.4 0.9
O 1.0 2.1 1.6
C 0.5 -0.2 -0.9
C 2.0 -0.1 -1.0
O -0.1 -0.9 -1.6
H -3.1 -0.5 0.8
H -1.7 -0.8 1.8
H -1.8 -1.5 0.1
H 2.4 0.8 -0.4
H 2.4 -1.0 -0.6
H 2.3 0.0 -2.0

Saddle point (Å), 260 kJ/mol above the start
C -2.2 -0.6 0.4
O -1.4 0.6 0.6
C -0.1 0.5 0.2
C 0.8 1.5 0.6
O 0.8 2.5 1.2
C 0.5 -0.5 -0.5
C 2.0 -0.3 -0.7
O 0.4 -1.5 -1.1
H -3.2 -0.3 0.7
H -1.8 -1.4 0.9
H -2.2 -0.8 -0.7
H 1.9 1.1 0.1
H 2.6 -0.9 -0.2
H 2.3 0.0 -1.7

Product (Å), 132 kJ/mol from the start
C -2.0 -0.5 0.3
O -1.3 0.7 0.7
C 0.0 0.6 0.3
C 0.8 1.8 0.7
O 0.4 2.7 1.4
C 0.7 -0.3 -0.4
C 1.8 -0.9 -1.0
O 0.5 -1.5 -1.0
H -3.1 -0.3 0.7
H -1.6 -1.4 0.8
H -2.1 -0.6 -0.8
H 1.9 1.7 0.4
H 2.5 -1.4 -0.3
H 2.1 -0.6 -1.9

Changing bonds at start, saddle and product (Å; atoms numbered as listed): C7–H12 1.09, 1.70, 2.98; C4–H12 2.45, 1.20, 1.10; C7–O8 2.38, 2.05, 1.48


C=C[C@@H](Br)[C@@H](C=N)C(=C)CO → C=C[C@@H](Br)[C@@H]1C(=C)CO[C@@H]1N

Start (Å)
C -1.8 -1.9 -2.0
C -1.0 -0.8 -1.9
C 0.4 -0.9 -1.2
Br 1.7 -0.8 -2.7
C 0.7 0.2 -0.2
C 0.4 1.5 -0.7
N 0.1 2.5 0.1
C 0.1 -0.1 1.2
C -1.1 -0.6 1.4
C 1.0 0.2 2.3
O 1.7 1.4 2.2
H -1.5 -2.8 -1.6
H -2.8 -1.7 -2.5
H -1.3 0.2 -2.2
H 0.5 -1.9 -0.8
H 1.8 0.1 -0.1
H 0.6 1.7 -1.8
H -0.0 3.4 -0.4
H -1.8 -0.8 0.6
H -1.5 -0.7 2.4
H 0.5 0.1 3.3
H 1.8 -0.6 2.4
H 1.0 2.0 1.8

Saddle point (Å), 186 kJ/mol above the start
C -2.2 -1.4 -1.8
C -1.3 -0.5 -1.5
C 0.1 -0.8 -1.3
Br 1.2 -0.5 -3.0
C 0.9 -0.2 -0.2
C 1.0 1.3 -0.4
N -0.0 2.1 -0.3
C 0.3 -0.4 1.2
C -0.7 -1.3 1.6
C 1.0 0.5 2.2
O 1.3 1.7 1.5
H -2.0 -2.4 -1.8
H -3.3 -1.1 -1.9
H -1.5 0.6 -1.5
H 0.2 -1.9 -1.2
H 1.9 -0.6 -0.2
H 2.0 1.6 -0.8
H 0.2 3.0 -0.7
H -1.2 -1.9 0.8
H -1.0 -1.3 2.6
H 0.5 0.7 3.1
H 2.0 0.0 2.5
H 0.3 2.1 0.9

Product (Å), -39 kJ/mol from the start
C -2.3 -1.2 -1.6
C -1.3 -0.3 -1.5
C 0.1 -0.8 -1.4
Br 1.1 -0.4 -3.0
C 0.9 -0.2 -0.2
C 1.2 1.3 -0.1
N 0.0 2.1 -0.3
C 0.4 -0.5 1.2
C -0.5 -1.4 1.6
C 1.1 0.5 2.1
O 1.8 1.4 1.2
H -2.1 -2.3 -1.5
H -3.3 -0.9 -1.7
H -1.5 0.7 -1.6
H 0.1 -1.9 -1.3
H 1.9 -0.7 -0.3
H 1.9 1.6 -0.8
H 0.2 3.1 -0.1
H -0.9 -2.1 0.9
H -0.7 -1.5 2.6
H 0.4 1.1 2.7
H 1.9 0.1 2.7
H -0.7 1.8 0.4

Bond lengths, start to saddle to product (Å; atoms in order): O11–H23 0.97, 1.26, 2.66; C6–O11 3.17, 1.87, 1.43; N7–H23 2.02, 1.30, 1.01